Calculated barriers (electronic energies, gas phase; relative to separate molecules; ±0.9 kcal/mol)

Cl[C@H]1[C@@H](Br)N[NH:3]1.OC(Br)[C:2](Cl)=[O:1] → O[C@@H](Br)[C@:2](Cl)([OH:1])[N:3]1N[C@H](Br)[C@@H]1Cl (addition): broken N3–H4; formed O1–H4, C2–N3; Ea = 32.8 kcal/mol